Calculated reactions, lowest barriers found (gas phase, electronic energies; relative to separate molecules; products apart, ions in contact; closed-shell steps only; from a machine-learned potential)

Reactant: CNCC(C)/C(Cl)=N/O
Product: CNCC(C)/C(Cl)=[NH+]/[O-]
Barrier: 251 ± 3 kJ/mol
Reaction energy: +53 ± 3 kJ/mol

Reactant: CNCC(C)/C(Cl)=N/O
Product: CNCC(C)=C=NO.Cl
Barrier: 277 ± 3 kJ/mol
Reaction energy: +143 ± 3 kJ/mol

Reactant: CC(N)(CN1CO1)ON
Product: C=NCO.CC(=N)ON
Barrier: 125 ± 3 kJ/mol
Reaction energy: -119 ± 3 kJ/mol

Reactant: CC(N)(CN1CO1)ON
Product: CC(=N)CN1CO1.[NH3+][O-]
Barrier: 148 ± 3 kJ/mol
Reaction energy: +175 ± 3 kJ/mol

Reactant: CC(N)(CN1CO1)ON
Product: CC(N)(CNC=O)ON
Barrier: 156 ± 9 kJ/mol
Reaction energy: -288 ± 3 kJ/mol

Reactant: CC(N)(CN1CO1)ON
Product: CC(N)(/C=N/CO)ON
Barrier: 197 ± 9 kJ/mol
Reaction energy: -184 ± 3 kJ/mol

Reactant: CC(N)(CN1CO1)ON
Product: CC(N)(/C=N\CO)ON
Barrier: 238 ± 3 kJ/mol
Reaction energy: -163 ± 3 kJ/mol

Reactant: CC(N)(CN1CO1)ON
Product: C=C(N)CN1CO1.NO
Barrier: 240 ± 3 kJ/mol
Reaction energy: +83 ± 3 kJ/mol

Reactant: CC(N)(CN1CO1)ON
Product: C=O.CC(N)(C=N)ON
Barrier: 255 ± 3 kJ/mol
Reaction energy: -113 ± 3 kJ/mol

Reactant: NC1=CCC(F)(Cl)C1=S
Product: N=C1[C@@H]2C[C@](F)(Cl)[C@]12S
Barrier: 205 ± 3 kJ/mol
Reaction energy: +195 ± 3 kJ/mol

Reactant: NC1=CCC(F)(Cl)C1=S
Product: C=CC(=[NH2+])/C([S-])=C(/F)Cl
Barrier: 216 ± 3 kJ/mol
Reaction energy: +156 ± 3 kJ/mol

Reactant: NC1=CCC(F)(Cl)C1=S
Product: Cl.NC1=CC=C(F)C1=S
Barrier: 251 ± 9 kJ/mol
Reaction energy: +106 ± 3 kJ/mol

Reactant: NC1=CCC(F)(Cl)C1=S
Product: F.NC1=CC=C(Cl)C1=S
Barrier: 284 ± 3 kJ/mol
Reaction energy: +71 ± 3 kJ/mol

Reactant: NC1=CCC(F)(Cl)C1=S
Product: NC12[C-]3[S+]1C2CC3(F)Cl
Barrier: 286 ± 3 kJ/mol
Reaction energy: +245 ± 3 kJ/mol

Reactant: NC1=CCC(F)(Cl)C1=S
Product: NC1=C(S)C(F)(Cl)C=C1
Barrier: 300 ± 3 kJ/mol
Reaction energy: +29 ± 3 kJ/mol

Reactant: [NH2+]=C(O)CO
Product: NCC#[O+].O
Barrier: 253 ± 1 kJ/mol
Reaction energy: +127 ± 2 kJ/mol

Reactant: [NH2+]=C(O)CO
Product: [NH3+]C(=O)CO
Barrier: 256 ± 2 kJ/mol
Reaction energy: +64 ± 2 kJ/mol

Reactant: [NH2+]=C(O)CO
Product: O.[NH2+]=C1CO1
Barrier: 256 ± 2 kJ/mol
Reaction energy: +176 ± 1 kJ/mol

Reactant: [NH2+]=C(O)CO
Product: N=C([OH2+])CO
Barrier: 271 ± 2 kJ/mol
Reaction energy: +185 ± 1 kJ/mol

Reactant: [NH2+]=C(O)CO
Product: NC(=O)C=[OH+].[H][H]
Barrier: 390 ± 1 kJ/mol
Reaction energy: +234 ± 2 kJ/mol

Reactant: CC1=CCOC(F)(C=O)O1
Product: C=CC(C)=O.O=CC(=O)F
Barrier: 122 ± 3 kJ/mol
Reaction energy: +38 ± 3 kJ/mol

Reactant: CC1=CCOC(F)(C=O)O1
Product: C[C@@]12C=CO[C@@](F)(O1)[C@@H]2O
Barrier: 230 ± 3 kJ/mol
Reaction energy: +31 ± 3 kJ/mol

Reactant: CC1=CCOC(F)(C=O)O1
Product: C/C(F)=C/COC(=O)C=O
Barrier: 292 ± 3 kJ/mol
Reaction energy: -5 ± 3 kJ/mol

Reactant: CC1=CCOC(F)(C=O)O1
Product: C=C1O[C@@]2(F)CO[C@@H]1CO2
Barrier: 330 ± 3 kJ/mol
Reaction energy: +23 ± 3 kJ/mol

Reactant: N=NC12N=S1N2.N[C@@H]1C[C@@H](N)N1
Product: N=NC1(N2[C@H](N)C[C@H]2N)NSN1
Barrier: 214 ± 4 kJ/mol
Reaction energy: -41 ± 4 kJ/mol

Reactant: N=NC12N=S1N2.N[C@@H]1C[C@@H](N)N1
Product: N=N.NC1CC(NC23N=S2N3)N1
Barrier: 227 ± 4 kJ/mol
Reaction energy: -17 ± 4 kJ/mol